Loss of hydrogen chloride, calculated barrier (gas phase, no zero-point energy; closed-shell steps only; ±0.6 kcal/mol)

(barrier; kcal/mol)
ClC1(Br)NCCS1 → BrC1=NCCS1.Cl: 15.8
CC1(Cl)C=NC1 → C=C1C=NC1.Cl: 58.1
C/N=C/C(=C/C(C)(N)Cl)N=O → C/N=C/C(=C/C(C)=N)N=O.Cl: 28.1
N=C[C@@]1(C(=O)Cl)C[C@H](O)C1 → Cl.N=C[C@@]12C[C@@H](C1)OC2=O: 36.0
CC(C)CN=C=CCl → C#C/N=C/C(C)C.Cl: 69.5
C=C1CCC(O)C(Cl)(Cl)C1 → C=C1CCC(O)=C(Cl)C1.Cl: 56.6
C=CCC[C@H](C)[C@@H](C)Cl → C=CCCC(C)C=C.Cl: 57.7
CC(C)CN=C=CCl → C#C/N=C\C(C)C.Cl: 69.8
BCCCC(Cl)P1CN1 → BCC/C=C/P1CN1.Cl: 56.8
C#CCC[C@]1(C)[C@@H](C)[C@@H]1Cl → C#CCCC1(C)C=C1C.Cl: 76.1
N=C[C@H](O)[C@H](O)Cl → Cl.N=CC(O)C=O: 42.6
CCC(O)(Cl)B(C)N → CCC(=O)B(C)N.Cl: 34.4